Calculated reactions, lowest barriers found (gas phase, no zero-point energy; products apart; machine-learned potential, ±0.5 kcal/mol)

reaction, barrier, reaction energy (kcal/mol)
C/N=C1\CC(C)=C1S>>C/[NH+]=C1\CC(C)=C1[S-]  19.1  7.7
C/N=C1\CC(C)=C1S>>C/N=C1\CC(C)C1=S  55.6  1.6
C/N=C1\CC(C)=C1S>>CNC1=CC(C)=C1S  100.5  36.4
O=C1O[C@H]2C[C@H]2C(=O)C1=O>>O=C1O[C@H]2C[C@H]2C1=O.[C-]#[O+]  47.5  -5.9
O=C1O[C@H]2C[C@H]2C(=O)C1=O>>O=C(O)C(=O)C(=O)C1C=C1  70.6  22.6
O=C1O[C@H]2C[C@H]2C(=O)C1=O>>O=C1OC2CC2=C(O)C1=O  73.5  19.4
O=C1O[C@H]2C[C@H]2C(=O)C1=O>>O=C1C=CCOC(=O)C1=O  75.5  -5.2
O=C1O[C@H]2C[C@H]2C(=O)C1=O>>O=C=C(O)C(=O)OC1C=C1  78.9  41.2